Calculated reactions and barriers (electronic energies, gas phase; relative to the pair in contact; products in contact; from a machine-learned potential, ±3 kJ/mol)

CC(=O)/C=C/c1occ[cH:1]1.C[O-:2]>>CC(=O)/C=C/c1occ[c-:1]1.C[OH:2]
broken C1-H3; formed H3-O2
reaction energy -2 kJ/mol; barrier 12 kJ/mol


CC(/[CH:2]=[CH:1]/P(C)C)=[O:3].[O+](=[CH2:4])[CH3:5]>>CC1=[O+:3][CH2:5]O[CH2:4][CH:1](P(C)C)[CH2:2]1
broken C5-H6; formed C1-C4, C2-H6, O3-C5
reaction energy -136 kJ/mol; barrier 72 kJ/mol

CC(/C=[CH:1]/[P:3](C)[CH3:4])=[O:2].C[O+]=[CH2:5]>>CO[CH2:5]/[O+:2]=C(/C)C=[CH2:1].C[P:3]=[CH2:4]
broken C1-P3, C4-H6; formed C1-H6, O2-C5
reaction energy +59 kJ/mol; barrier 411 kJ/mol


C=CC(CBr)=[O:1].C=[O+:2][CH3:3]>>C=C/C(CBr)=[O+:1]/[CH3:3].C=[O:2]
broken O2-C3; formed O1-C3
reaction energy -47 kJ/mol; barrier 41 kJ/mol


CC(=O)/[CH:2]=[CH:1]\[SiH3].[O+](=[CH2:3])[CH3:4]>>CC(=O)[CH:2]([CH2:1][SiH3])[CH2:3][O+]=[CH2:4]
broken C4-H5; formed C1-H5, C2-C3
reaction energy -57 kJ/mol; barrier 27 kJ/mol

C=[O+:2][CH3:3].CC(/C=C\[SiH3])=[O:1]>>C=[O:2].CC(/C=C\[SiH3])=[O+:1]\[CH3:3]
broken O2-C3; formed O1-C3
reaction energy -68 kJ/mol; barrier 174 kJ/mol